Lowest calculated barriers found (gas phase, no zero-point energy; relative to separate molecules; ±0.8 kcal/mol)

{"reactant": "N=C1C=C(S)N1.O=C1OC2CN12", "reactions_kcal_mol": [{"product": "N=C1C=C(S)N1[C@]1(O)O[C@@H]2CN21", "barrier": 37, "reaction_energy": -2, "type": "addition"}]}